Partners for O=C(O)CCN=C=S: lowest calculated barriers found (electronic energies, gas phase; reactants and products apart; closed-shell steps only; from a machine-learned potential)

- ethanol → CC.O=C(O)CC(O)N=C=S (barrier 104 ± 2 kcal/mol, reaction energy -7 ± 1 kcal/mol)
- methyl vinyl ether → COC(C)C(=S)/N=C\CC(=O)O (barrier 41 ± 1 kcal/mol, reaction energy -8 ± 1 kcal/mol)
- formonitrile oxide → O=C(O)CC/N=c1\oncs1 (barrier 13 ± 1 kcal/mol, reaction energy -35 ± 1 kcal/mol)
- vinyl alcohol → O=CCC(=S)NCCC(=O)O (barrier 20 ± 1 kcal/mol, reaction energy -26 ± 1 kcal/mol)
- silane → O=C(O)CCN([SiH3])C=S (barrier 36 ± 1 kcal/mol, reaction energy -32 ± 1 kcal/mol)
- nitrone → CN1CS/C(=N/CCC(=O)O)O1 (barrier 10 ± 1 kcal/mol, reaction energy -20 ± 1 kcal/mol)